Isomers by computed energy, kcal/mol (gas phase, no zero-point energy; best shapes found; ±0.6 kcal/mol)

| isomer | energy |
|---|---|
| C=CC(CN)(CO)C[SiH2]C | 0.0 |
| C[SiH2]C[C@]1(C)CON[C@H]1C | 18.5 |
| C=CC(C)(CON)C[SiH2]C | 34.3 |

| isomer | energy |
|---|---|
| B/C(C=C=O)=C\C | 0.0 |
| BC1=CC(=O)C1C | 2.5 |
| B=C1CC(=O)C1C | 19.6 |
| BO[C@]12C=C1[C@@H]2C | 29.0 |
| BC1=CC(O)=C1C | 40.4 |

| isomer | energy |
|---|---|
| CCc1ccncc1C | 0.0 |
| C=C1C=NCC=C1CC | 28.0 |
| C/C=C1\C=CN=CC1C | 30.4 |
| CCC1=C=CN=CC1C | 75.8 |

| isomer | energy |
|---|---|
| C[C@H]1C=NC[C@@H]1C(=O)O | 0.0 |
| CC1C=NCC1=C(O)O | 25.5 |
| C[C@@H]1[C@@H]2C=N[C@H]1O[C@@H]2O | 27.4 |
| C[C@H]1[C]NC[C@@H]1C(=O)O | 32.3 |
| C[C@H]1C=[NH+]C[C@@H]1C(=O)[O-] | 33.8 |
| C=N[C@H]1OC(O)=C[C@H]1C | 35.7 |
| C=C/C=N\CC=C(O)O | 40.3 |
| C[C@@H]1[C@@H]2C=N[C@H]1C2(O)O | 46.0 |

| isomer | energy |
|---|---|
| C[C@H]1C[C@H]2S[C@@H]1[C@@H](Cl)[C@@H]2F | 0.0 |
| C[C@H]1C=C[C@@H](F)[C@H](Cl)[C@H]1S | 12.6 |
| C[C@@H]1[C@@H]2S[C@H]1C[C@@H](F)[C@@H]2Cl | 14.1 |
| F[C@@H]1C[C@@H]2C[C@@H]2[C@H](S)[C@H]1Cl | 20.6 |

| isomer | energy |
|---|---|
| CC(=O)OCOC(C)C | 0.0 |
| CC(=O)OOCC(C)C | 54.6 |
| C=C(O)OOCC(C)C | 78.8 |